Retro-[2+2] cycloaddition: 6 computed examples (gas phase, no zero-point energy; closed-shell steps only)

(barrier; eV)
CC1=C(N)OC1F>>CC#CN.O=CF  1.95 ± 0.02
C=C1OCC1(F)CN>>C=C(F)CN.C=C=O  2.76 ± 0.03
C/C=C(\O)C1=CCO1>>C#C/C(O)=C/C.C=O  3.19 ± 0.09
C[C@@]1(N)CC[C@H]1CC=N>>C=C(C)N.C=CCC=N  2.82 ± 0.09
CC1(O)CC(C=O)=N1>>C=C(C)O.N#CC=O  2.34 ± 0.02
CN1CCC1(F)CCS>>C/N=C(\F)CCS.C=C  3.00 ± 0.09